Calculated reactions, lowest barriers found (gas phase, electronic energies; reactants and products apart; closed-shell steps only; machine-learned potential)

Start: C=CCC(=O)Cl.COCNN

| product | barrier (kcal/mol) | reaction energy (kcal/mol) |
|---|---|---|
| COCNNCCCC(=O)Cl | 54.5 ± 0.8 | -17.6 ± 0.8 |
| C=CC.COCN(N)C(=O)Cl | 69.0 ± 0.8 | -9.1 ± 0.8 |
| COCN(N)CCCC(=O)Cl | 81.7 ± 0.8 | -22.2 ± 0.8 |

Start: C=C=C(Cl)C(Cl)N(C)CC

| product | barrier (kcal/mol) | reaction energy (kcal/mol) |
|---|---|---|
| C#C/C(Cl)=C/N(C)CC.Cl | 28.2 ± 0.7 | 17.6 ± 0.7 |
| C=C=C=C(Cl)N(C)CC.Cl | 72.5 ± 2.1 | 21.9 ± 0.7 |
| C=C.C=C=C(Cl)C(Cl)NC | 78.4 ± 0.7 | 24.8 ± 0.7 |

Start: C[C@@H]1C[C@@](N)(S)CNCN1C

| product | barrier (kcal/mol) | reaction energy (kcal/mol) |
|---|---|---|
| C[C@@H]1C[C@@]([NH3+])([S-])CNCN1C | 35.5 ± 0.8 | 17.5 ± 0.8 |
| CC1CC(=N)CNCN1C.S | 41.7 ± 0.8 | 14.9 ± 0.8 |

Start: S=C1CCOC1=S

| product | barrier (kcal/mol) | reaction energy (kcal/mol) |
|---|---|---|
| C1C[C@]23S[C@@]2(O1)S3 | 58.2 ± 0.6 | 43.2 ± 0.5 |
| S=C1OCC=C1S | 58.2 ± 0.5 | -8.0 ± 0.5 |

Start: CCC(=O)NCCF

| product | barrier (kcal/mol) | reaction energy (kcal/mol) |
|---|---|---|
| CC/C(O)=N\CCF | 47.8 ± 0.6 | 14.5 ± 0.6 |
| C=CNC(=O)CC.F | 64.6 ± 0.6 | 10.2 ± 0.6 |
| C=CF.CCC(=N)O | 68.5 ± 0.6 | 31.9 ± 0.6 |
| C/C=C(\O)NCCF | 71.9 ± 0.6 | 25.6 ± 0.6 |
| CC.O=C=NCCF | 87.9 ± 0.6 | 19.2 ± 0.6 |
| C=CF.CCC(N)=O | 92.5 ± 0.6 | 20.6 ± 0.6 |

Start: CC#CNC#N.NOC(F)SBr

| product | barrier (kcal/mol) | reaction energy (kcal/mol) |
|---|---|---|
| CC#CNC(=N)NOC(F)SBr | 48.6 ± 0.8 | -21.0 ± 0.8 |
| CC#CN[C]NC(F)(ON)SBr | 73.0 ± 0.8 | 3.9 ± 0.8 |

Start: CC(C)(O)/C(Cl)=C/SP

| product | barrier (kcal/mol) | reaction energy (kcal/mol) |
|---|---|---|
| C=C(Cl)C(C)(C)O.P=S | 51.9 ± 2.1 | 17.6 ± 0.6 |
| CC(C)(O)C(P)(Cl)C=S | 58.0 ± 0.6 | 12.0 ± 0.6 |
| C=C(C)/C(Cl)=C/SP.O | 69.5 ± 0.6 | 14.3 ± 0.6 |
| CC1(C)OC1(Cl)CSP | 75.1 ± 0.6 | 9.3 ± 0.6 |
| CC(C)=O.PS/C=C\Cl | 81.9 ± 0.7 | 13.0 ± 0.6 |
| C.CC(=O)/C(Cl)=C/SP | 85.2 ± 0.7 | 6.9 ± 0.6 |

Start: CC[C@@]1(O)NN[C@H](N(C)S)O1

| product | barrier (kcal/mol) | reaction energy (kcal/mol) |
|---|---|---|
| CCC(=O)NNC(O)N(C)S | 35.1 ± 0.8 | -5.1 ± 0.8 |

Start: COC(=N)Cl.N=C[SiH2]CBr

| product | barrier (kcal/mol) | reaction energy (kcal/mol) |
|---|---|---|
| CO[C@@H](Cl)N[Si@H](C=N)CBr | 38.2 ± 0.7 | -37.3 ± 0.7 |
| CO/C(Cl)=N/C(N)[SiH2]CBr | 42.9 ± 0.7 | -19.0 ± 0.7 |
| C=N.CO/C(Cl)=N/[SiH2]CBr | 45.8 ± 0.7 | -15.9 ± 0.7 |

Start: O=C1NC1(F)Cl

| product | barrier (kcal/mol) | reaction energy (kcal/mol) |
|---|---|---|
| N=C(F)Cl.[C-]#[O+] | 25.9 ± 0.4 | -25.4 ± 0.4 |
| N=C(F)C(=O)Cl | 26.2 ± 0.4 | -30.6 ± 0.4 |
| N=C1OC1(F)Cl | 30.6 ± 0.4 | 4.3 ± 0.4 |
| N=C(Cl)C(=O)F | 30.6 ± 0.4 | -33.9 ± 0.4 |
| Cl.O=C1N=C1F | 57.8 ± 0.4 | 16.4 ± 0.4 |
| F.O=C1N=C1Cl | 60.1 ± 0.4 | 11.6 ± 0.4 |
| O=C/N=C(/F)Cl | 65.9 ± 2.1 | -24.3 ± 0.4 |

Start: C=C(/C=C(/N)O)C(C)(O)CF

| product | barrier (kcal/mol) | reaction energy (kcal/mol) |
|---|---|---|
| C/C(=C\C(N)=O)C(C)(O)CF | 20.0 ± 0.8 | -18.1 ± 0.8 |
| C=C(/C=C(/[NH3+])[O-])C(C)(O)CF | 42.3 ± 0.8 | 23.8 ± 0.8 |
| C=C(CC(N)=O)C(C)(O)CF | 52.9 ± 0.8 | -16.9 ± 0.8 |
| C=C1C[C@@](N)(O)O[C@]1(C)CF | 60.0 ± 0.8 | -9.5 ± 0.8 |
| C=C(CC(=N)O)C(C)(O)CF | 68.8 ± 0.8 | -2.9 ± 0.8 |

Start: C=C[C@@]1(P)S[C@]1(F)[SiH3]

| product | barrier (kcal/mol) | reaction energy (kcal/mol) |
|---|---|---|
| C=C/C(P)=C(\F)S[SiH3] | 38.5 ± 2.1 | -18.9 ± 0.6 |
| C=CC(=S)C(F)([SiH3])P | 40.6 ± 0.6 | -1.9 ± 0.6 |
| C=CC(=P)C(F)([SiH3])S | 45.4 ± 2.1 | 0.3 ± 0.6 |
| C=CC(F)(P)C([SiH3])=S | 55.1 ± 2.1 | -0.4 ± 0.6 |
| C[C@@H]1S[C@](F)([SiH3])C1=P | 56.9 ± 2.1 | -4.8 ± 0.6 |
| FC/C=C(/P)C([SiH3])=S | 61.2 ± 0.6 | -1.0 ± 0.6 |